Computed reactions and their energies (gas phase, no zero-point energy; relative to separate molecules; closed-shell steps only; ±0.6 kcal/mol)

**CS(=O)(=O)CC(O)C#N**

| product | reaction energy (kcal/mol) | kind |
|---|---|---|
| CS(=O)(O)=CC(O)C#N | +44 | [1,3] hydrogen shift |
| C=S(=O)(O)CC(O)C#N | +48 | [1,3] hydrogen shift |
| CS(=O)(=O)CC(=O)C=N | +6 |  |
| C=S1(=O)CC(O)C(=N)O1 | +43 |  |

---

**C=CC(=O)CO.Cl**

| product | reaction energy (kcal/mol) | kind |
|---|---|---|
| C=CC(O)(Cl)CO | -8 | addition |
| O=C(CO)CCCl | -18 | addition |
| CC(Cl)C(=O)CO | -17 | addition |

---

**C=CC(=O)CCC#N.c1ccncc1**

| product | reaction energy (kcal/mol) | kind |
|---|---|---|
| N#CCCC1=CC[C@H]2C=CC=N[C@H]2O1 | +2 | [4+2] cycloaddition |
| C=C/C(=C/CC#N)OC1C=CN=CC1 | +28 | addition |